Lowest calculated barriers found (electronic energies, gas phase; products apart, ions in contact; machine-learned potential)

Reactions of C[C@@H]1[C@@H](C(=O)Cl)C[C@@H]1C
- C[C@@H]1C(=C=O)C[C@@H]1C.Cl: ΔE = 33 ± 1 kcal/mol, Ea = 44 ± 1 kcal/mol
- C=CC(C)C/C=C(/O)Cl: ΔE = 19 ± 1 kcal/mol, Ea = 60 ± 1 kcal/mol
- C/C=C\C.C=CC(=O)Cl: ΔE = 24 ± 1 kcal/mol, Ea = 61 ± 2 kcal/mol
- C[C@@H]1C(=O)[C@H](Cl)C[C@@H]1C: ΔE = -10 ± 1 kcal/mol, Ea = 75 ± 2 kcal/mol

---

Reactions of C=CCCC#[NH+]
- C=C=[NH+]CC=C: ΔE = 13 ± 1 kcal/mol, Ea = 34 ± 1 kcal/mol
- C=C=C.C=C=[NH2+]: ΔE = 43 ± 1 kcal/mol, Ea = 67 ± 1 kcal/mol

---

Reactions of C[C@@H]([C@H]1CN1)C(C)(C)Cl
- C=C(C)[C@@H](C)[C@H]1CN1.Cl: ΔE = 21 ± 1 kcal/mol, Ea = 48 ± 1 kcal/mol
- [CH2-]/[NH+]=C/C(C)C(C)(C)Cl: ΔE = 23 ± 1 kcal/mol, Ea = 50 ± 1 kcal/mol
- CC(C)=C(C)C1CN1.Cl: ΔE = 21 ± 1 kcal/mol, Ea = 53 ± 1 kcal/mol
- CC(CC=N)C(C)(C)Cl: ΔE = -14 ± 1 kcal/mol, Ea = 64 ± 2 kcal/mol
- C/N=C/C(C)C(C)(C)Cl: ΔE = -11 ± 1 kcal/mol, Ea = 68 ± 1 kcal/mol
- C/C(=C/CN)C(C)(C)Cl: ΔE = -6 ± 1 kcal/mol, Ea = 72 ± 1 kcal/mol
- C=NCC(C)C(C)(C)Cl: ΔE = -7 ± 1 kcal/mol, Ea = 72 ± 1 kcal/mol